Substituent effects on [R]C1CCC1=O ([1,3] hydrogen shift), computed (electronic energies, gas phase; closed-shell steps only; lowest routes found; machine-learned potential)

R = silyl: O=C1CCC1[SiH3] → OC1=C([SiH3])CC1

| R | barrier (kcal/mol) | reaction energy (kcal/mol) |
|---|---|---|
| 2-oxopropyl | 80.8 ± 0.4 | 9.1 ± 0.4 |
| aminomethyl | 82.8 ± 0.5 | 11.2 ± 0.5 |
| trifluoromethyl | 81.5 ± 0.6 | 11.2 ± 0.6 |
| mercapto | 51.1 ± 0.4 | 9.7 ± 0.4 |
| formyl | 74.9 ± 0.3 | 5.2 ± 0.3 |
| silyl | 75.1 ± 0.4 | 11.7 ± 0.4 |
| cyano | 78.1 ± 0.5 | 7.1 ± 0.5 |
| 2-furyl | 74.4 ± 0.4 | 9.6 ± 0.4 |
| 4-pyridyl | 74.9 ± 0.8 | 8.4 ± 0.8 |
| ethyl | 79.4 ± 0.3 | 13.4 ± 0.3 |
| methoxymethyl | 81.8 ± 0.3 | 11.7 ± 0.3 |
| 4-cyanophenyl | 74.4 ± 0.9 | 7.9 ± 0.9 |
| 4-(trifluoromethyl)phenyl | 73.8 ± 1.1 | 8.6 ± 1.1 |
| ethynyl | 76.2 ± 0.3 | 7.3 ± 0.3 |
| methyl | 79.2 ± 0.2 | 13.1 ± 0.2 |
| cyclopropyl | 78.0 ± 0.3 | 12.0 ± 0.3 |
| vinyl | 74.2 ± 0.3 | 8.2 ± 0.3 |
| amino | 72.1 ± 0.4 | 11.7 ± 0.4 |
| fluoromethyl | 80.4 ± 0.5 | 12.5 ± 0.5 |
| methylthio | 78.1 ± 0.5 | 10.7 ± 0.5 |
| fluoro | 81.0 ± 0.4 | 12.2 ± 0.4 |
| 4-methylphenyl | 73.5 ± 0.5 | 8.7 ± 0.5 |
| acetyl | 76.5 ± 0.3 | 5.9 ± 0.3 |
| dimethylphosphino | 80.0 ± 0.6 | 11.8 ± 0.6 |
| bromo | 80.9 ± 0.4 | 11.2 ± 0.4 |
| dihydroxyboryl | 74.7 ± 0.6 | 9.5 ± 0.6 |
| acetoxy | 50.5 ± 0.4 | 7.8 ± 0.4 |
| cyanomethyl | 81.3 ± 0.6 | 10.9 ± 0.6 |
| tert-butyl | 80.0 ± 0.4 | 13.2 ± 0.4 |
| difluoromethyl | 81.5 ± 0.6 | 12.4 ± 0.6 |
| 2-hydroxyethyl | 77.5 ± 0.3 | 13.4 ± 0.3 |
| benzyl | 79.9 ± 0.5 | 13.8 ± 0.5 |
| trimethylsilyl | 75.9 ± 0.6 | 13.3 ± 0.6 |